Calculated reactions, lowest barriers found (gas phase, no zero-point energy; reactants and products apart)

**CC1=C=NNC1.NC1=CSCO1**
  C[C@]1([C@H]2SCOC2=N)C=NNC1   ΔE -389 ± 4 kJ/mol   barrier -31 ± 4 kJ/mol  (addition)

* * *

**COC(C)OC(F)=C=O**
  C=COC.O=CC(=O)F   ΔE -65 ± 3 kJ/mol   barrier 117 ± 3 kJ/mol
  COC(C)C(=O)C(=O)F   ΔE -178 ± 3 kJ/mol   barrier 182 ± 9 kJ/mol  ([1,3] shift of a group)
  COC(C)=O.OC#CF   ΔE +88 ± 3 kJ/mol   barrier 250 ± 3 kJ/mol

* * *

**C=C(F)OC=S.S=c1nc[nH]o1**
  F[C@]1([C@@H]2N=C([S-])ON2)C[S+]=CO1   ΔE +31 ± 4 kJ/mol   barrier 174 ± 4 kJ/mol
  C=C(F)O[C@H]1SSC2=N[C@H]1NO2   ΔE +93 ± 4 kJ/mol   barrier 177 ± 4 kJ/mol  ([4+2] cycloaddition)
  FC(Cn1cnc(=S)o1)OC=S   ΔE -114 ± 4 kJ/mol   barrier 252 ± 4 kJ/mol  (addition)

* * *

**C=C(C)CPC.O=C1CNC1Cl**
  CP/C=C(\C)CO[C@H]1CN[C@@H]1Cl   ΔE -20 ± 4 kJ/mol   barrier 158 ± 4 kJ/mol  (addition)
  CPCC(C)(C)OC1=C(Cl)NC1   ΔE -4 ± 4 kJ/mol   barrier 164 ± 4 kJ/mol  (addition)
  C=C(CO[C@H]1CN[C@@H]1Cl)CPC   ΔE -14 ± 4 kJ/mol   barrier 178 ± 4 kJ/mol  (addition)
  CPC[C@H](C)CN1CC(=O)[C@@H]1Cl   ΔE -82 ± 4 kJ/mol   barrier 274 ± 4 kJ/mol  (addition)

* * *

**C[C@H](O)O[C@](C)(N)S**
  C[C@H](O)O[C@](C)([NH3+])[S-]   ΔE +77 ± 2 kJ/mol   barrier 136 ± 2 kJ/mol  ([1,3] hydrogen shift)
  CC(N)=S.CC(O)O   ΔE -3 ± 2 kJ/mol   barrier 138 ± 2 kJ/mol
  CC(N)(O)S.CC=O   ΔE +45 ± 2 kJ/mol   barrier 196 ± 2 kJ/mol  (loss of acetaldehyde)
  CC(=N)S.CC(O)O   ΔE +39 ± 2 kJ/mol   barrier 205 ± 2 kJ/mol

* * *

**CC(=O)C(O)P(C)O**
  C/C(=C\O)OP(C)O   ΔE +9 ± 2 kJ/mol   barrier 205 ± 2 kJ/mol  ([1,3] shift of a group)
  C/C(O)=C\O.C=PO   ΔE +185 ± 2 kJ/mol   barrier 220 ± 2 kJ/mol
  C=PC(O)C(C)=O.O   ΔE +166 ± 2 kJ/mol   barrier 288 ± 2 kJ/mol  (loss of water)
  C/C(O)=C(\O)P(C)O   ΔE +46 ± 2 kJ/mol   barrier 298 ± 2 kJ/mol  ([1,3] hydrogen shift)
  C=C(O)C(O)P(C)O   ΔE +69 ± 2 kJ/mol   barrier 325 ± 2 kJ/mol  ([1,3] hydrogen shift)
  CC(=O)CO.CP=O   ΔE +104 ± 2 kJ/mol   barrier 334 ± 2 kJ/mol
  CC=O.CP(O)C=O   ΔE +108 ± 2 kJ/mol   barrier 442 ± 2 kJ/mol  (loss of acetaldehyde)